Lowest calculated barriers found (electronic energies, gas phase; reactants and products apart; closed-shell steps only)

From CC(=C=O)OC(C)N

| product | reaction energy (kJ/mol) | barrier (kJ/mol) |
|---|---|---|
| CC1=C(O)NC(C)O1 | -67 ± 2 | 136 ± 2 |
| CC(O)=C=O.CC=N | 71 ± 2 | 185 ± 3 |
| C[C@H]1NC(=O)[C@H](C)O1 | -177 ± 2 | 199 ± 3 |
| C[C@H]1NC(=O)[C@@H](C)O1 | -180 ± 2 | 200 ± 2 |
| C=CN.CC(O)=C=O | 83 ± 2 | 207 ± 3 |

From N#CO[C@H]1C(=O)[C@@H]1C#CF

| product | reaction energy (kJ/mol) | barrier (kJ/mol) |
|---|---|---|
| N#COC(=O)/C=C/C#CF | -201 ± 3 | 73 ± 3 |
| N=C=O.O=C1C=C1C#CF | -76 ± 3 | 131 ± 3 |
| N#COC(=C=O)C=C=CF | -129 ± 3 | 253 ± 3 |

From COCOCc1ccc([O+](C)[B-](F)(F)F)cc1

| product | reaction energy (kJ/mol) | barrier (kJ/mol) |
|---|---|---|
| CF.COCOCc1ccc(OB(F)F)cc1 | 83 ± 5 | 258 ± 5 |

From CC1S/C1=C\N(C)C

| product | reaction energy (kJ/mol) | barrier (kJ/mol) |
|---|---|---|
| C/C=C(/[S-])C=[N+](C)C | 37 ± 2 | 86 ± 9 |
| C=C/C(S)=C/N(C)C | -23 ± 2 | 225 ± 2 |
| CC(S)C#CN(C)C | 58 ± 2 | 295 ± 9 |
| CC(S)C1=CN(C)C1 | 21 ± 2 | 359 ± 2 |

From C=NC(=O)F.C[C@H]1C[C@]12NS2

| product | reaction energy (kJ/mol) | barrier (kJ/mol) |
|---|---|---|
| C[C@H]1[C@H](C/N=C(\O)F)[C@]12NS2 | -84 ± 3 | 153 ± 3 |
| O/C(F)=N\CC[C@H]1C[C@]12NS2 | -53 ± 3 | 187 ± 3 |
| C[C@@]1(C/N=C(\O)F)C[C@]12NS2 | -90 ± 3 | 207 ± 3 |

From CC#C/C(C)=C(/[O-])ON=O

| product | reaction energy (kJ/mol) | barrier (kJ/mol) |
|---|---|---|
| C/[C-]=C(\ON=O)C(C)=C=O | 169 ± 3 | 173 ± 3 |